Loss of dimethylamine: 4 computed examples (gas phase, electronic energies; products apart; closed-shell steps only; from a machine-learned potential)

barrier, reaction energy in kcal/mol
CC(NO)N(C)C | C/C=N\O.CNC | 50.9 ± 0.5 | 7.7 ± 0.5
CN(C)C(N)CON | CNC.N=CCON | 52.5 ± 0.6 | 18.6 ± 0.6
C=CCSCNC | C=CC=S.CNC | 57.7 ± 0.5 | 20.4 ± 0.5
CNCC(C)(C)C(C)(C)O | C=C(C)C(C)(C)O.CNC | 85.2 ± 2.1 | 27.9 ± 0.7